Calculated reaction path (gas phase, no zero-point energy; from a machine-learned potential, ±2 kJ/mol)

CC(C)(C)C(=N)O → CC(C)(C)C(N)=O ([1,3] hydrogen shift)

Reactant (Å):
C 1.230 0.030 -1.065
C 0.016 -0.157 -0.150
C -1.224 -0.459 -0.995
C 0.275 -1.312 0.809
C -0.214 1.131 0.615
N -0.203 1.348 1.864
O -0.459 2.170 -0.219
H 1.412 -0.891 -1.620
H 1.063 0.836 -1.776
H 2.123 0.261 -0.484
H -2.104 -0.589 -0.365
H -1.067 -1.380 -1.556
H -1.422 0.346 -1.699
H 1.168 -1.141 1.411
H -0.572 -1.475 1.476
H 0.429 -2.228 0.237
H -0.008 0.499 2.382
H -0.587 2.934 0.356

Transition state (Å), 146 kJ/mol above it:
C 1.336 -0.115 -0.854
C -0.057 -0.179 -0.218
C -1.113 -0.387 -1.297
C -0.110 -1.320 0.799
C -0.300 1.125 0.492
N 0.286 1.613 1.554
O -1.162 2.002 0.104
H 1.532 -1.044 -1.390
H 1.402 0.710 -1.562
H 2.110 0.015 -0.099
H -2.112 -0.422 -0.866
H -0.922 -1.329 -1.813
H -1.091 0.422 -2.024
H 0.654 -1.206 1.568
H -1.083 -1.364 1.287
H 0.061 -2.268 0.290
H 1.011 1.151 2.079
H -0.589 2.520 1.172

Product (Å), at -42 kJ/mol:
C 1.304 -0.049 -0.845
C -0.103 -0.146 -0.248
C -1.105 -0.469 -1.348
C -0.142 -1.244 0.817
C -0.466 1.212 0.361
N 0.235 1.570 1.472
O -1.306 1.948 -0.119
H 1.554 -0.981 -1.352
H 1.360 0.760 -1.573
H 2.058 0.131 -0.078
H -2.116 -0.529 -0.951
H -0.848 -1.427 -1.802
H -1.098 0.299 -2.118
H 0.617 -1.104 1.588
H -1.117 -1.284 1.304
H 0.045 -2.211 0.350
H 0.929 0.980 1.884
H 0.052 2.469 1.876

Bond lengths, start to saddle to product (Å; atoms in order): O7-H18 0.96, 1.32, 2.47; N6-H18 2.22, 1.32, 1.00